Isomers by computed energy, kJ/mol (gas phase, electronic energies; best shapes found; from a machine-learned potential)

| isomer | energy |
|---|---|
| CC/C=N\C=O | 0 |
| C/C=C\N=C/O | 14 ± 2 |
| C/C=C/N=C\O | 17 ± 2 |

| isomer | energy |
|---|---|
| C=NC(N=S)NCO | 0 |
| CN(/C=N\S)OC=N | 32 ± 9 |
| CN1OCNC1N=S | 114 ± 9 |
| C=NC(N=S)N(C)O | 157 ± 9 |

| isomer | energy |
|---|---|
| CC/C(=N\[SiH3])N(C)CS | 0 |
| CC/C(N[SiH3])=[N+](/C)C[S-] | 75 ± 3 |
| CC/C(=N\[SiH3])[NH+](C)C[S-] | 129 ± 3 |

| isomer | energy |
|---|---|
| O=CNOC(=O)F | 0 |
| OC1(F)OC=NO1 | 10 ± 2 |
| O=C(F)O/C=N\O | 24 ± 2 |
| O=NCOC(=O)F | 85 ± 2 |

| isomer | energy |
|---|---|
| CCC(=O)SCCl | 0 |
| CC(=O)CSCCl | 28 ± 2 |
| CCC(=S)OCCl | 51 ± 2 |
| C/C=C(/O)SCCl | 79 ± 2 |

| isomer | energy |
|---|---|
| NC1=C(O)CC(=O)C1 | 0 |
| CC(=N)C(=O)/C=C\O | 15 ± 2 |
| N=C1CC(O)C=C1O | 15 ± 2 |
| C=C1NC(O)C=C1O | 49 ± 2 |
| C=C(N)/C(O)=C\C=O | 74 ± 2 |
| C/C(N)=C(/O)C=C=O | 83 ± 2 |
| CC(=[NH2+])C(=O)/C=C/[O-] | 93 ± 2 |
| NC1=C(O)[C@H]2O[C@H]2C1 | 122 ± 2 |